Calculated relative energies of isomers, kJ/mol (electronic energies, gas phase; best shapes found; machine-learned potential, ±2 kJ/mol)

| isomer | energy |
|---|---|
| C=C(C=C=N)C(N)N | 0 |
| CC(=C=C=N)C(N)N | 54 |
| C=C(C#CN)C(N)N | 54 |
| N=CC1=C(C(N)N)C1 | 113 |
| C=C1[C-]=C(N)[NH2+]C1N | 179 |

| isomer | energy |
|---|---|
| C=c1oc(C)c(N)c1=C | 0 |
| C=C1OC(C)C(=N)C1=C | 10 |
| CC1=C(N)C2=C(CC2)O1 | 94 |
| C=C1C/C1=C(\N)C(C)=O | 103 |

| isomer | energy |
|---|---|
| C=C(Br)C(=C)NCC | 0 |
| CCNC1=C(Br)CC1 | 18 |
| CC/N=C1\CC1(C)Br | 69 |

| isomer | energy |
|---|---|
| COC(F)CC=N | 0 |
| COC(F)/C=C\N | 5 |
| COC(F)/C=C/N | 7 |

| isomer | energy |
|---|---|
| CCNc1cc(C)co1 | 0 |
| CCNC#CC(C)C=O | 158 |
| CCNC#C/C(C)=C/O | 175 |
| CCN=C=C1[C@H](C)[C@H]1O | 215 |

| isomer | energy |
|---|---|
| C/C=C(\Cl)C(C)=O | 0 |
| CC1=C(Cl)C(C)O1 | 107 |
| C=C=C(Cl)C(C)O | 127 |

| isomer | energy |
|---|---|
| CC1=C(Cl)COC1F | 0 |
| CC1=COCC1(F)Cl | 18 |
| C/C(C=O)=C(\F)CCl | 26 |
| CC1=C(F)COC1Cl | 27 |
| C[C@]1(C=O)C[C@]1(F)Cl | 74 |

| isomer | energy |
|---|---|
| S=C1O[C@H]2C[SiH2][C@@H]1C2 | 0 |
| O=C(S)C1CC=C[SiH2]1 | 4 |
| OC(=S)C1CC=C[SiH2]1 | 13 |
| SC1=C2CC(C[SiH2]2)O1 | 183 |

| isomer | energy |
|---|---|
| O=CCBOC(=O)Br | 0 |
| Br[C@H]1OB[C@]2(CO2)O1 | 125 |
| O=CC1[BH2-][O+]=C(Br)O1 | 132 |
| OCc1[bH-][o+]c(Br)o1 | 154 |
| BrC1=[O+][BH2-]C2(CO2)O1 | 212 |

| isomer | energy |
|---|---|
| C[C@H]1CP[SiH2][C@H](O)C1 | 0 |
| C[C@H]1CP[C@@](O)([SiH3])C1 | 40 |
| CC(C)CPC(=O)[SiH3] | 81 |
| CC(CP)CC(=O)[SiH3] | 92 |